Isomers by computed energy, eV (gas phase, no zero-point energy; best shapes found; from a machine-learned potential, ±0.03 eV)

isomer,energy
CC(C(N)=O)/C(N)=C/O,0.00
C/C(C(=N)O)=C(\N)CO,0.57
CC(C(=N)O)/C(N)=C/O,0.60
CC(/C(N)=C/O)=C(/N)O,0.97
C[C@]1(C(=N)O)[C@H](N)[C@@H]1O,1.25
CC(/C(N)=C/O)=C(/[NH3+])[O-],1.69
C[C@@]1([C@H](N)O)C(=N)[C@@H]1O,2.15

isomer,energy
C/C=C(/SC)C(=O)NO,0.00
C=C/C(SC)=C(\O)NO,0.89
CCC(=[S+]/C)/C([O-])=N/O,0.98
C=C/C(SC)=C(/[O-])[NH2+]O,1.50